Easiest reactions found, calculated (electronic energies, gas phase; products apart; from a machine-learned potential, ±3 kJ/mol)

# CC(=C=C=NN)OC(C)O

| product | barrier (kJ/mol) | reaction energy (kJ/mol) | kind |
|---|---|---|---|
| CC(=O)C=C=NN.CC=O | 107 | -26 | loss of acetaldehyde |
| CC#C/C=N/N.CC(=O)O | 180 | -65 | loss of acetic acid |
| CC(O)=C=C=NN.CC=O | 209 | 60 | loss of acetaldehyde |
| C.CC(=C=C=NN)OC=O | 398 | 39 | loss of methane |